Computed reactions, easiest found (gas phase, no zero-point energy; products apart; ±0.6 kcal/mol)

Reactant: NOC(N)(C=O)C(O)=S
Product: NOC(N)(C=O)C(=O)S
Barrier: 34 kcal/mol
Reaction energy: -1 kcal/mol

Reactant: NOC(N)(C=O)C(O)=S
Product: NO/C(N)=C/O.O=C=S
Barrier: 35 kcal/mol
Reaction energy: -2 kcal/mol